Computed reactant, transition state and product (electronic energies, gas phase; ±0.5 kcal/mol)

CCO/C(N)=C/F → C=C.NC(=O)CF (loss of ethylene)

15
reactant, positions in Å
C -0.2 -0.5 -1.8
C -0.3 0.9 -1.1
O 0.7 1.0 -0.0
C 0.4 0.2 1.0
N -0.9 0.4 1.7
C 1.2 -0.8 1.4
F 1.0 -1.5 2.5
H -0.5 -1.3 -1.1
H 0.8 -0.6 -2.2
H -0.9 -0.5 -2.7
H -1.3 1.1 -0.7
H 0.0 1.7 -1.8
H -1.0 -0.1 2.5
H -1.0 1.4 1.9
H 2.1 -1.1 0.9

15
transition state, 37.8 kcal/mol above the reactant
C -0.1 -0.5 -1.6
C -0.1 0.9 -1.4
O 0.7 1.3 0.4
C 0.3 0.4 1.1
N -1.0 0.5 1.8
C 0.9 -0.9 1.0
F 0.4 -1.9 1.8
H 0.3 -0.9 -0.5
H 0.7 -0.9 -2.3
H -1.1 -0.9 -1.7
H -1.0 1.5 -1.2
H 0.7 1.5 -1.9
H -1.1 -0.2 2.5
H -1.2 1.4 2.0
H 1.9 -1.0 0.7

15
product, -12.5 kcal/mol relative to the reactant
C -0.6 -0.7 -2.5
C -0.5 0.5 -2.0
O 1.0 1.7 0.7
C 0.5 0.7 1.4
N -0.6 0.8 2.2
C 1.0 -0.7 1.1
F 0.4 -1.6 1.9
H 0.9 -0.9 0.1
H 0.2 -1.2 -3.0
H -1.5 -1.3 -2.5
H -1.4 0.9 -1.5
H 0.4 1.0 -2.0
H -0.9 0.0 2.7
H -0.9 1.7 2.4
H 2.1 -0.7 1.4

Bond lengths, start to saddle to product (Å; atoms in order): C1-H8 1.09, 1.28, 3.01; C2-O3 1.44, 1.99, 3.31; C6-H8 3.09, 1.55, 1.09


C[C@@]1(Cl)NCC(=S)O[C@@H]1F → CC1=NCC(=S)OC1F.Cl (loss of hydrogen chloride)

17
reactant, positions in Å
C 1.4 -1.5 0.7
C 0.4 -0.6 -0.0
Cl -0.0 -1.4 -1.6
N -0.7 -0.3 0.8
C -1.7 0.5 0.1
C -1.1 1.7 -0.6
S -2.0 3.0 -1.1
O 0.2 1.7 -0.9
C 1.1 0.7 -0.4
F 2.1 0.5 -1.3
H 0.9 -2.5 1.0
H 2.2 -1.8 0.1
H 1.7 -1.1 1.7
H -1.1 -1.1 1.2
H -2.2 -0.0 -0.7
H -2.4 0.9 0.8
H 1.5 1.1 0.6

17
transition state, 28.3 kcal/mol above the reactant
C 1.4 -1.4 1.0
C 0.5 -0.3 0.4
Cl -0.5 -2.4 -1.3
N -0.8 -0.3 0.6
C -1.6 0.5 -0.2
C -1.0 1.8 -0.5
S -1.9 3.1 -1.0
O 0.3 2.0 -0.3
C 1.1 0.8 -0.3
F 1.4 0.5 -1.6
H 0.8 -2.2 1.4
H 2.0 -1.7 0.2
H 2.0 -0.9 1.8
H -1.2 -1.2 0.9
H -1.7 -0.1 -1.2
H -2.6 0.6 0.2
H 2.0 1.2 0.2

17
product, 5.1 kcal/mol relative to the reactant
C 1.4 -1.2 1.0
C 0.6 -0.3 0.2
Cl -2.0 -3.2 1.0
N -0.6 -0.5 0.0
C -1.4 0.5 -0.8
C -0.9 1.9 -0.5
S -1.9 3.2 -0.5
O 0.4 2.1 -0.2
C 1.2 1.0 -0.3
F 1.5 0.7 -1.6
H 0.9 -2.1 1.3
H 2.3 -1.5 0.4
H 1.8 -0.7 1.9
H -1.5 -2.0 0.6
H -1.2 0.3 -1.8
H -2.4 0.4 -0.6
H 2.1 1.3 0.2

Bond lengths, start to saddle to product (Å; atoms in order): C2-Cl3 1.84, 2.85, 3.93; N4-H14 1.01, 1.02, 1.82; Cl3-H14 3.01, 2.61, 1.31


CC[SiH](C)S → CC.C[SiH]=S (loss of ethane)

15
reactant, positions in Å
C -1.4 0.3 -1.6
C -0.5 0.8 -0.5
Si 0.1 -0.6 0.6
C 1.2 0.1 1.9
S 0.9 -2.2 -0.4
H -2.4 -0.0 -1.2
H -1.0 -0.4 -2.2
H -1.7 1.2 -2.3
H 0.4 1.2 -1.0
H -0.9 1.6 0.1
H -1.1 -1.2 1.2
H 0.8 0.9 2.5
H 2.1 0.5 1.4
H 1.5 -0.7 2.6
H 2.0 -1.5 -0.9

15
transition state, 53.3 kcal/mol above the reactant
C -1.1 0.2 -1.8
C -0.0 0.5 -0.8
Si 0.1 -0.8 0.8
C 0.9 0.2 2.1
S 1.2 -2.3 -0.1
H -2.0 -0.2 -1.3
H -0.8 -0.6 -2.5
H -1.4 1.1 -2.4
H 0.9 1.0 -1.3
H -0.4 1.3 -0.1
H -1.3 -1.0 1.0
H 0.3 1.0 2.5
H 1.9 0.6 1.8
H 1.1 -0.5 3.0
H 0.7 -0.7 -0.8

15
product, 21.9 kcal/mol relative to the reactant
C -1.1 0.1 -2.1
C -0.2 1.0 -1.2
Si 0.1 -1.3 1.4
C 1.2 -0.1 2.3
S 0.7 -2.8 0.4
H -1.2 -0.9 -1.6
H -0.6 -0.0 -3.0
H -2.0 0.6 -2.2
H 0.0 2.0 -1.7
H -0.6 1.2 -0.2
H -1.3 -0.9 1.5
H 1.1 0.9 1.9
H 2.2 -0.4 2.3
H 0.9 -0.1 3.4
H 0.8 0.5 -1.1

Bond lengths, start to saddle to product (Å; atoms in order): C2-Si3 1.87, 2.09, 3.44; S5-H15 1.34, 1.79, 3.64; C2-H15 3.38, 1.39, 1.09